Computed reactions and barriers (gas phase, no zero-point energy; reactants and products apart)

reactant: C=NC(/C(O)=C\C=[CH2:1])=[CH:2]\C
product: C=NC1=C(O)C=C[CH2:1][CH:2]1C
bonds: formed C1–C2
barrier: 33.1 ± 0.7 kcal/mol
reaction energy: -17.6 ± 0.7 kcal/mol

reactant: C=N[C:3](/[C:2](O)=C\C=[CH2:1])=[CH:4]\C
product: C=N[C@@:3]12[CH2:1]C=C[C@:2]1(O)[C@@H:4]2C
bonds: formed C1–C3, C2–C4
barrier: 53.3 ± 2.1 kcal/mol
reaction energy: -2.2 ± 0.7 kcal/mol

* * *

reactant: C/[CH:1]=C(/CCO)[N:2](C)[NH:3][CH3:4]
product: C[CH2:1]/C(CCO)=[N:2]\C.[NH:3]=[CH2:4]
bonds: broken N2–N3, C4–H5; formed C1–H5
barrier: 49.2 ± 0.8 kcal/mol
reaction energy: -12.7 ± 0.7 kcal/mol

* * *

reactant: CP1CNCO1.Sc1[c-][nH+:1][nH:2]c1
product: CP1CNCO1.SC1=[C-][NH2+:1][N:2]=C1
bonds: broken N2–H3; formed N1–H3
barrier: 27.5 ± 0.8 kcal/mol
reaction energy: 20.3 ± 0.8 kcal/mol